Hydrogen transfer between molecules: 8 computed examples (gas phase, electronic energies; relative to separate molecules; products in contact; from a machine-learned potential)

(barrier, reaction energy; kcal/mol)
CNSC(=N)N.OC#C/N=C\Br>>CNSC(N)=[NH2+].[O-]C#C/N=C\Br  -9.5 ± 0.8  -14.2 ± 0.8
ClC1=CCNN1.O=NC1CCC1>>ClC1=CC[NH+]=N1.[O-]NC1CCC1  14.8 ± 2.2  +3.0 ± 2.2
COC[N+](=O)[O-].F>>COC[N+](=O)O.[F-]  39.0 ± 0.5  +38.2 ± 0.5
CC(O)CS.CCC#CN=O>>CC(O)C=[SH+].CCC#C[N-]O  38.4 ± 2.2  +32.2 ± 2.1
COCS.c1c[nH]cn1>>C1=NCC=[NH+]1.COC[S-]  48.7 ± 0.6  +42.2 ± 0.6
CSC(=O)CCF.[CH2-][S+](C)C>>CS/C([O-])=C/CF.C[S+](C)C  8.8 ± 0.8  -7.2 ± 0.8
COCNC(C)=O.O=[O+][O-]>>CO/C=[NH+]/C(C)=O.[O-]OO  18.7 ± 2.1  +11.1 ± 2.1
CN.COC[N+](=O)[O-]>>C=[NH2+].COCN([O-])O  52.4 ± 2.1  +49.4 ± 2.1